Calculated barriers for different R in [R]CN=C=S with phosphaethene (addition) (electronic energies, gas phase; relative to separate molecules; lowest routes found; from a machine-learned potential, ±0.03 eV)

R = allyl: C=CCCN=C=S.C=P → C=CC/C=N\C(=S)CP

| R | barrier (eV) | reaction energy (eV) |
|---|---|---|
| trimethylsilyl | 1.16 | -0.40 |
| mercapto | 1.27 | -0.79 |
| bromo | 1.21 | -0.69 |
| H | 1.34 | -0.43 |
| dimethylamino | 1.24 | -0.99 |
| trifluoromethoxy | 1.28 | -0.73 |
| phenyl | 1.17 | -0.64 |
| methylsulfonyl | 1.34 | -0.37 |
| acetyl | 1.28 | -0.40 |
| ethyl | 1.24 | -0.54 |
| allyl | 1.27 | -0.56 |
| methoxymethyl | 1.28 | -0.50 |